Calculated reactions (electronic energies, gas phase; products apart; closed-shell steps only; from a machine-learned potential)

CC(C)(CN)[CH:1]([NH2:2])[F:3] → CC(C)(CN)[CH:1]=[NH:2].[FH:3] (loss of hydrogen fluoride): broken C1-F3, N2-H4; formed F3-H4; ΔE +0.78 ± 0.02 eV; barrier 1.87 ± 0.03 eV

C[C:1](C)(C(N)F)[CH2:2][NH2:3] → C[CH:1](C)C(N)F.[CH2:2]=[NH:3] (fragmentation): broken C1-C2, N3-H4; formed C1-H4; ΔE +1.03 ± 0.02 eV; barrier 4.58 ± 0.03 eV

C[C:1](C)(CN)[CH:2](F)[NH2:3] → C[CH:1](C)CN.F[CH:2]=[NH:3] (fragmentation): broken C1-C2, N3-H4; formed C1-H4; ΔE +1.01 ± 0.02 eV; barrier 4.63 ± 0.02 eV

CC(C)(CN)[CH:1](F)[NH2:2] → CC(C)(CN)[C:1](F)=[NH:2].[H:3][H:4] (loss of hydrogen): broken C1-H3, N2-H4; formed H3-H4; ΔE +1.20 ± 0.02 eV; barrier 4.70 ± 0.03 eV


C[C:1]1=C=C[O:2][C:3]2(CO2)[O:4]1 → C1O[C:3]1=[O:4].C[C:1]#CC=[O:2] (retro-[4+2] cycloaddition): broken C1-O4, O2-C3; ΔE -0.60 ± 0.02 eV; barrier 0.93 ± 0.02 eV

CC1=C=[CH:1][O:2][C:3]2(CO2)[O:4]1 → C1O[C:3]1=[O:2].CC(C#[CH:1])=[O:4] (retro-[4+2] cycloaddition): broken C1-O2, C3-O4; ΔE -0.66 ± 0.02 eV; barrier 0.99 ± 0.02 eV

C[C:1]1=C=[CH:2][O:3][C:4]2(C[O:5]2)O1 → C[C:1]1(C#[CH:2])O[C:4](=[O:3])C[O:5]1 (rearrangement): broken C2-O3, C4-O5; formed C1-O5; ΔE -2.55 ± 0.02 eV; barrier 1.66 ± 0.02 eV

CC1=[C:1]=CO[C:2]2([CH2:3][O:4]2)[O:5]1 → CC([C:1]1=CO[C:2](=[O:4])[CH2:3]1)=[O:5] (rearrangement): broken C2-O5, C3-O4; formed C1-C3; ΔE -4.21 ± 0.02 eV; barrier 1.78 ± 0.02 eV


C[C:5]1(CBr)[C:2](=[CH2:1])[S:3][CH2:4]1 → C[C:5]1(CBr)[CH2:1][C:2](=[S:3])[CH2:4]1 (rearrangement): broken C2-C5, S3-C4; formed C1-C5, C2-C4; ΔE +0.17 ± 0.02 eV; barrier 2.66 ± 0.09 eV

CC1(CBr)C[S:3][C:2]1=[CH2:1] → CC(CBr)(C[SH:3])[C:2]#[CH:1] (rearrangement): broken C1-H4, C2-S3; formed S3-H4; ΔE +0.91 ± 0.02 eV; barrier 3.31 ± 0.09 eV

CC1(CBr)C(=[CH2:1])S[CH2:2]1 → CC1(CBr)C([CH3:1])=[S+][CH-:2]1 ([1,4] hydrogen shift): broken C2-H3; formed C1-H3; ΔE +1.89 ± 0.02 eV; barrier 3.77 ± 0.02 eV